Ring closure (ring of 5): 9 computed examples (electronic energies, gas phase; from a machine-learned potential)

barrier, reaction energy in kcal/mol
[N-]=[N+]=NC(=O)CC(=O)CC(N)=O → NC(=O)CC(=O)Cc1nnno1: 19.7 ± 0.8, 13.8 ± 0.8
C=C=CC(C=O)CSN → C=[C-][C@@H]1[NH2+]SC[C@H]1C=O: 53.6 ± 0.6, 48.0 ± 0.6
CC(=O)/C=C(\[O-])Cc1ccccc1 → CC(=O)[C@@H]1C(=O)CC2=C[CH-]C=C[C@@H]21: 46.7 ± 0.6, 42.2 ± 0.7
C=CC(/N=C/C)=C(/C)N → CC(=[NH2+])C1=CCC(C)[N-]1: 54.5 ± 2.1, 19.1 ± 2.1
CSC(=O)C(=O)N=O → C[s+]1onc([O-])c1=O: 33.7 ± 2.1, 24.4 ± 2.1
[N-]=[N+]=NC(=O)CC(=O)CC=O → O=CCC(=O)Cc1nnno1: 19.1 ± 0.8, 14.9 ± 0.8
C/C=C/NN(N)C(C)=S → C[C@@H]1C=[NH+]N(N)[C@@]1(C)[S-]: 39.5 ± 0.7, 15.1 ± 0.6
C=CN(C)/C(=C/C)C(=C)N → C=C(N)[C-]1C(C)CC=[N+]1C: 44.1 ± 0.7, 10.4 ± 0.7
N#CCC(=O)CC(=O)N=[N+]=[N-] → N#CCC(=O)Cc1nnno1: 20.3 ± 0.8, 14.8 ± 0.8